Easiest reactions found, calculated (electronic energies, gas phase; products apart; closed-shell steps only)

# COC/C(=C/c1ccc(N)cc1)C1CC1

| product | barrier (kcal/mol) | reaction energy (kcal/mol) |
|---|---|---|
| C=C(C)/C(=C\c1ccc(N)cc1)COC | 78.7 ± 2.3 | -8.9 ± 1.1 |


# CC/C(C)=C(\C)C(=N)Cl

| product | barrier (kcal/mol) | reaction energy (kcal/mol) |
|---|---|---|
| CC/C(C)=C(\C)C#N.Cl | 30.8 ± 0.6 | -0.5 ± 0.6 |
| C=C(CC)/C(C)=C(\N)Cl | 45.1 ± 0.6 | 5.7 ± 0.6 |
| C=C(CC)C(C)=C=N.Cl | 45.5 ± 0.7 | 26.0 ± 0.6 |
| CCC1(C)NC(Cl)=C1C | 54.0 ± 0.6 | 15.2 ± 0.6 |
| C/C(=C(/N)Cl)C1(C)CC1 | 60.3 ± 0.7 | 12.0 ± 0.6 |
| C=C(CC)[C@]1(C)N[C@H]1Cl | 76.8 ± 2.1 | 20.0 ± 0.6 |


# CC1=CCC(CS)=C1C

| product | barrier (kcal/mol) | reaction energy (kcal/mol) |
|---|---|---|
| CC1=C(C)C(CS)=CC1 | 32.3 ± 0.6 | 1.2 ± 0.6 |
| CC1=C(C)C(CS)C=C1 | 32.6 ± 0.6 | 3.1 ± 0.6 |
| C=C1CC(S)C(C)=C1C | 54.4 ± 2.1 | -1.2 ± 0.6 |
| CC1=CC[C@]2(CS2)[C@@H]1C | 55.8 ± 0.6 | 3.8 ± 0.7 |
| CC1=C(C)/C(=C/S)CC1 | 78.6 ± 0.6 | -2.3 ± 0.6 |


# CS/C=C/C=C\N

| product | barrier (kcal/mol) | reaction energy (kcal/mol) |
|---|---|---|
| CSC/C=C\C=N | 30.5 ± 0.5 | 3.2 ± 0.5 |
| CS[C@H]1C=C[C@H]1N | 48.5 ± 0.5 | 14.5 ± 0.5 |
| CSC=C=CC=N.[H][H] | 77.5 ± 0.5 | 47.8 ± 0.5 |


# N#CC(/C=C(\N)CO)=C/F

| product | barrier (kcal/mol) | reaction energy (kcal/mol) |
|---|---|---|
| N#C[C-]1C=C(CO)[NH2+]C1F | 38.4 ± 0.7 | 28.5 ± 0.7 |
| N#C/C(=C/C(=N)CO)CF | 42.6 ± 0.7 | 5.0 ± 0.7 |
| N=C1NC(CO)=C/C1=C\F | 69.0 ± 0.7 | -3.7 ± 0.7 |
| N#C/C(=C\C(=N)CO)CF | 72.9 ± 0.7 | 3.5 ± 0.7 |
| C=O.N#CC(/C=C\N)=C/F | 95.4 ± 0.7 | 22.3 ± 0.7 |


# [SiH3]/C(=C/Cl)C1CC1

| product | barrier (kcal/mol) | reaction energy (kcal/mol) |
|---|---|---|
| C=C/C=C(/[SiH3])CCl | 58.0 ± 2.1 | -8.1 ± 0.5 |
| [SiH3]C1=CCCC1Cl | 58.1 ± 2.1 | -26.8 ± 0.5 |
| C=CC/C([SiH3])=C\Cl | 59.4 ± 2.1 | -5.9 ± 0.5 |
| Cl.[SiH3]C#CC1CC1 | 64.6 ± 0.5 | 19.7 ± 0.5 |
| Cl[C@H]1[SiH2][C@@H]1C1CC1 | 70.7 ± 2.1 | 12.8 ± 0.5 |
| C=C(C)/C([SiH3])=C\Cl | 72.8 ± 2.1 | -9.3 ± 0.5 |
| CCC1[SiH2]/C1=C/Cl | 76.2 ± 2.1 | 7.9 ± 0.5 |


# COCCC(C)=C=CO

| product | barrier (kcal/mol) | reaction energy (kcal/mol) |
|---|---|---|
| COCC/C(C)=C\C=O | 48.1 ± 0.4 | -24.8 ± 0.4 |
| C#CC(=C)CCOC.O | 73.6 ± 0.4 | 12.8 ± 0.4 |
| C.COCCC#CC=O | 81.9 ± 0.4 | 12.4 ± 0.4 |
| C.CC(=C=CO)CC=O | 89.8 ± 2.0 | -1.3 ± 0.4 |
| C=O.CCC(C)=C=CO | 91.0 ± 2.0 | 7.9 ± 0.4 |
| COC1C=C=C(C)C1.O | 112.9 ± 0.4 | 41.6 ± 2.0 |


# O=C(O)/C=C(\CF)C1CC1

| product | barrier (kcal/mol) | reaction energy (kcal/mol) |
|---|---|---|
| OC(O)=C/C(=C/F)C1CC1 | 39.9 ± 0.7 | 22.1 ± 0.7 |
| OC(O)=C[C@@]1(CF)[C@H]2C[C@H]21 | 60.1 ± 0.7 | 39.8 ± 0.7 |
| O.O=C=C/C(=C/F)C1CC1 | 65.1 ± 0.7 | 36.5 ± 0.7 |
| C=C(CF)C1CC1.O=C=O | 65.3 ± 0.7 | -3.1 ± 0.7 |
| OC(O)=C[C@]1(CF)[C@H]2C[C@H]21 | 73.1 ± 0.7 | 43.8 ± 0.7 |
| OC(O)=C=C(CF)C1CC1 | 76.4 ± 0.7 | 43.7 ± 0.7 |
| O.O=C=C=C(CF)C1CC1 | 81.9 ± 0.7 | 48.3 ± 0.7 |
| O[C@H]1O[C@@H]1/C(=C/F)C1CC1 | 89.5 ± 0.7 | 41.9 ± 0.7 |


# CNC(C)(O)N=C=O

| product | barrier (kcal/mol) | reaction energy (kcal/mol) |
|---|---|---|
| CNC(C)=O.N=C=O | 18.2 ± 0.6 | -6.1 ± 0.6 |
| C=C(O)NC.N#CO | 33.4 ± 0.6 | 42.8 ± 0.6 |
| CC(=O)N=C=O.CN | 36.1 ± 0.6 | 6.8 ± 0.6 |
| C/N=C(/C)N=C=O.O | 51.2 ± 0.6 | 8.4 ± 0.6 |


# CC/C=C(\C(F)F)C1CC1

| product | barrier (kcal/mol) | reaction energy (kcal/mol) |
|---|---|---|
| C=CC/C(=C/CC)C(F)F | 62.9 ± 2.1 | -5.6 ± 0.7 |


# CC1=CCC(NO)=C1C

| product | barrier (kcal/mol) | reaction energy (kcal/mol) |
|---|---|---|
| CC1=C(C)C(NO)C=C1 | 34.4 ± 0.7 | 4.5 ± 0.6 |
| C=C1C(=N)CC=C1C.O | 35.3 ± 2.1 | -27.4 ± 0.6 |
| CC1=CC/C(=N\O)C1C | 66.6 ± 0.6 | -11.2 ± 0.6 |
| CC1=C(C)/C(=N\O)CC1 | 73.0 ± 0.6 | -13.8 ± 0.6 |


# C=C(S)C(CC)(CN)NC

| product | barrier (kcal/mol) | reaction energy (kcal/mol) |
|---|---|---|
| CCC(CN)(NC)C(C)=S | 54.4 ± 0.7 | -3.8 ± 0.7 |
| CC[C@](CN)(NC)[C@@H]1CS1 | 60.5 ± 2.1 | -1.1 ± 0.7 |
| C#CC(CC)(CN)NC.S | 79.9 ± 0.7 | 31.9 ± 0.7 |
| C=C(S)/C(CN)=N/C.CC | 103.0 ± 0.7 | 14.7 ± 0.7 |
| CN[C@]1(CN)CCC[C@H]1S | 105.2 ± 0.7 | -14.2 ± 0.7 |